Loss of methanol, calculated (electronic energies, gas phase; products apart; closed-shell steps only; machine-learned potential)

barrier, reaction energy in kJ/mol
COC(Br)/C(C)=C(\O)C#N | C/C(=C\Br)C(=O)C#N.CO | 145 ± 3 | 58 ± 3
COC(S)OC(C)C | CC(C)OC=S.CO | 155 ± 2 | 21 ± 2
COC(C)(S)C(C)(C)OCN | CC(=S)C(C)(C)OCN.CO | 165 ± 3 | 54 ± 3
CCC(NOC)=C(C)C | CCC1=NC1(C)C.CO | 220 ± 9 | -16 ± 3
CCC(OC(=O)OC)SN | CCC1OC(=O)NS1.CO | 234 ± 3 | 64 ± 3
CONC1CC(C)=C1Cl | CC1=C(Cl)C(=N)C1.CO | 250 ± 3 | -101 ± 3
C=N[C@]1(C)OCC[C@@]1(C)OC | C=NC1(C)OCCC1=C.CO | 287 ± 3 | 79 ± 3
CC[C@H](OC)[C@H](C)S | C/C=C/C(C)S.CO | 295 ± 2 | 68 ± 2
CCC(C)(/C=C\N)CO | CC/C(C)=C\C=N.CO | 312 ± 3 | 78 ± 3
OCCPC1CC1 | C=PC1CC1.CO | 343 ± 2 | 107 ± 2
COC(=O)/C=C/CBr | CO.O=C=C/C=C/Br | 380 ± 2 | 175 ± 2
CCOC(O)(CC)N(C)N | CCO/C(CC)=N/N.CO | 392 ± 3 | 59 ± 3